Calculated start, saddle point and product (electronic energies, gas phase; ±0.6 kcal/mol)

C#CC(S)=C=C(C)F → C#CC(=S)/C=C(\C)F ([1,3] hydrogen shift)

Start (Å)
C 2.431 -2.335 0.533
C 1.364 -1.774 0.577
C 0.072 -1.169 0.643
S -1.219 -2.309 1.074
C -0.129 0.108 0.409
C -0.384 1.351 0.101
C -0.712 1.907 -1.237
F -0.363 2.300 1.067
H 3.378 -2.813 0.490
H -2.191 -1.391 1.097
H -0.731 1.116 -1.980
H -1.687 2.393 -1.203
H 0.029 2.652 -1.521

Saddle point (Å), 39.0 kcal/mol above the start
C 2.015 -1.974 -0.347
C 0.986 -1.619 0.176
C -0.227 -1.184 0.763
S -1.489 -2.217 1.276
C -0.608 0.108 1.071
C -0.538 1.262 0.399
C -0.190 1.504 -1.024
F -0.937 2.387 1.016
H 2.920 -2.294 -0.802
H -1.763 -0.668 1.661
H 0.198 0.599 -1.482
H -1.072 1.839 -1.573
H 0.559 2.294 -1.085

Product (Å), -21.0 kcal/mol from the start
C 1.306 -1.974 -1.000
C 0.437 -1.639 -0.229
C -0.587 -1.331 0.718
S -1.307 -2.581 1.505
C -0.980 0.034 1.007
C -0.556 1.173 0.435
C 0.398 1.475 -0.654
F -1.098 2.303 0.926
H 2.069 -2.278 -1.673
H -1.720 0.135 1.788
H 0.779 0.574 -1.116
H -0.109 2.086 -1.402
H 1.226 2.059 -0.256

Changing bonds at start, saddle and product (Å; atoms numbered as listed): S4–H10 1.34, 1.62, 2.76; C5–H10 2.64, 1.51, 1.08


CON(C)CC(C)N → C=NCC(C)N.CO (loss of methanol)

Start (Å)
C 0.568 1.500 -2.421
O 0.725 0.132 -2.101
N -0.195 -0.186 -1.041
C -0.729 -1.485 -1.407
C 0.598 -0.250 0.184
C -0.289 -0.235 1.419
C 0.562 -0.330 2.672
N -1.031 1.022 1.427
H 0.783 2.136 -1.558
H -0.444 1.705 -2.772
H 1.287 1.706 -3.210
H -1.400 -1.822 -0.620
H 0.068 -2.224 -1.542
H -1.291 -1.390 -2.332
H 1.222 0.643 0.210
H 1.250 -1.133 0.186
H -0.950 -1.112 1.388
H -0.064 -0.297 3.564
H 1.127 -1.261 2.692
H 1.256 0.508 2.715
H -1.720 1.024 2.167
H -1.520 1.127 0.547

Saddle point (Å), 58.6 kcal/mol above the start
C 2.441 0.662 -2.214
O 1.255 -0.066 -2.082
N -0.569 -0.244 -1.016
C -0.447 -1.550 -1.393
C 0.006 0.066 0.273
C -1.097 0.016 1.333
C -0.504 0.304 2.699
N -2.093 1.031 1.014
H 3.299 0.071 -1.883
H 2.368 1.528 -1.545
H 2.610 1.021 -3.232
H -0.179 -2.275 -0.620
H 0.606 -1.354 -2.000
H -1.182 -1.882 -2.119
H 0.399 1.082 0.245
H 0.802 -0.635 0.542
H -1.510 -1.002 1.331
H -1.281 0.297 3.462
H 0.243 -0.443 2.968
H -0.038 1.289 2.699
H -2.886 0.960 1.637
H -2.430 0.906 0.068

Product (Å), -18.4 kcal/mol from the start
C 3.566 -0.443 -1.487
O 2.283 -1.047 -1.416
N -1.185 -0.631 -0.987
C -0.772 -1.811 -1.191
C -0.555 0.101 0.101
C -1.600 0.491 1.134
C -0.959 1.223 2.298
N -2.584 1.358 0.496
H 4.083 -0.704 -2.411
H 4.139 -0.828 -0.649
H 3.509 0.643 -1.400
H 0.042 -2.264 -0.619
H 1.730 -0.664 -2.096
H -1.232 -2.401 -1.977
H -0.128 1.018 -0.310
H 0.245 -0.481 0.573
H -2.043 -0.441 1.512
H -1.709 1.478 3.047
H -0.202 0.603 2.779
H -0.497 2.148 1.954
H -3.349 1.545 1.132
H -2.969 0.890 -0.315

Bond lengths, start to saddle to product (Å; atoms in order): O2–N3 1.44, 2.12, 3.52; C4–H13 1.10, 1.23, 2.90; O2–H13 2.51, 1.44, 0.96


C=C(F)C(C#N)(C=N)NC → C#N.CN/C(C#N)=C(/C)F (loss of hydrogen cyanide)

Start (Å)
C -0.447 -2.404 0.661
C 0.078 -1.311 0.136
F 1.236 -1.384 -0.551
C -0.422 0.110 0.221
C -1.720 0.115 0.917
N -2.732 0.165 1.475
C 0.523 0.990 1.063
N 1.539 0.637 1.726
N -0.660 0.675 -1.111
C 0.529 1.070 -1.870
H -1.371 -2.351 1.214
H 0.041 -3.355 0.527
H 0.248 2.044 1.046
H 1.696 -0.369 1.668
H -1.283 1.464 -1.013
H 1.014 0.195 -2.288
H 0.196 1.700 -2.691
H 1.266 1.625 -1.282

Saddle point (Å), 36.3 kcal/mol above the start
C 0.169 -1.994 1.106
C -0.001 -1.287 -0.079
F 0.868 -1.527 -1.069
C -0.655 -0.038 -0.132
C -1.865 0.049 0.650
N -2.835 0.183 1.270
C 0.515 0.877 1.240
N 1.119 0.242 2.065
N -0.708 0.737 -1.317
C 0.551 1.137 -1.936
H -0.686 -2.036 1.770
H 0.775 -2.888 1.055
H 0.351 1.916 0.998
H 0.857 -1.011 1.755
H -1.336 1.515 -1.196
H 0.959 0.326 -2.530
H 0.346 1.977 -2.596
H 1.309 1.441 -1.208

Product (Å), -9.6 kcal/mol from the start
C 0.193 -1.902 1.063
C 0.112 -1.205 -0.240
F 0.937 -1.708 -1.170
C -0.655 -0.156 -0.589
C -1.553 0.372 0.391
N -2.285 0.846 1.155
C 0.255 1.346 2.938
N 1.305 0.887 2.804
N -0.659 0.463 -1.852
C 0.629 0.907 -2.382
H -0.537 -1.503 1.762
H 0.006 -2.965 0.916
H -0.731 1.745 3.030
H 1.186 -1.778 1.492
H -1.336 1.209 -1.871
H 1.223 0.051 -2.686
H 0.439 1.520 -3.259
H 1.202 1.490 -1.656

Bond lengths, start to saddle to product (Å; atoms in order): C4–C7 1.54, 2.02, 3.94; N8–H14 1.02, 1.32, 2.97; C1–H14 3.12, 1.36, 1.09